Computed activation energies (gas phase, electronic energies; relative to separate molecules)

**CCOC#CC#COC1CC1**

| product | barrier (eV) |
|---|---|
| C=C.O=C=CC#COC1CC1 | 1.47 ± 0.02 |
| C1=CC1.CCOC#CC=C=O | 2.00 ± 0.02 |

* * *

**C1=CNCCC1.C1S[C@H]2O[C@@H]12**

| product | barrier (eV) |
|---|---|
| O[C@H]1CS[C@H]1N1C=CCCC1 | 1.11 ± 0.04 |
| C1CNC[C@@H]([C@]23CS[C@H]2O3)C1 | 4.14 ± 0.04 |